Lowest calculated barriers found (electronic energies, gas phase; relative to separate molecules; products apart, ions in contact; closed-shell steps only; machine-learned potential)

Start: C=CC(=C)OC.S=C=NCc1cccs1
* COC1=CC[C@@H]2C=CS[C@]2(CN=C=S)C1, Ea = 33.1 ± 1.1 kcal/mol, reaction energy -23.9 ± 1.1 kcal/mol  ([4+2] cycloaddition)

Start: Cl.OCCCN=C=S
* OCCC/N=C(/S)Cl, Ea = 23.2 ± 0.6 kcal/mol, reaction energy 2.0 ± 0.6 kcal/mol  (addition)

Start: BO.O=[N+]([O-])CN=C=S
* [O-][NH+](CN=C=S)OBO, Ea = 24.5 ± 0.6 kcal/mol, reaction energy -35.0 ± 0.6 kcal/mol  (addition)
* B[O-].O=[N+](O)CN=C=S, Ea = 44.7 ± 0.7 kcal/mol, reaction energy 33.5 ± 0.6 kcal/mol  (hydrogen transfer between molecules)
* O=[N+]1CN=C(S)O[BH2-]O1, Ea = 44.9 ± 0.7 kcal/mol, reaction energy -2.4 ± 0.6 kcal/mol

Start: C[C@@H]1C[C@H](N)[C@@]1(C)S
* CC(=S)C(C)CCN, Ea = 58.0 ± 0.6 kcal/mol, reaction energy -3.6 ± 0.6 kcal/mol
* C/C(S)=C\N.C=CC, Ea = 65.0 ± 2.1 kcal/mol, reaction energy 20.1 ± 0.6 kcal/mol  (retro-[2+2] cycloaddition)
* CC1=C(N)CC1C.S, Ea = 67.2 ± 0.6 kcal/mol, reaction energy 19.1 ± 0.6 kcal/mol  (loss of hydrogen sulfide)
* C[C@H](S)[C@H](C)CC=N, Ea = 87.2 ± 0.6 kcal/mol, reaction energy -3.4 ± 0.6 kcal/mol

Start: C1=CCC=C1.S=C=NCc1ccc(Cl)cc1
* S=C=NCC1=CC=C(Cl)[C@@H]2[C@H]1[C@@H]1C=C[C@H]2C1, Ea = 28.9 ± 1.1 kcal/mol, reaction energy -0.3 ± 1.1 kcal/mol  ([4+2] cycloaddition)

Start: C=O.N#CC1CC=NC1=O
* [CH]O[C@@H]1C[C@@H](C#N)C(=O)N1, Ea = 36.1 ± 0.7 kcal/mol, reaction energy 24.4 ± 0.7 kcal/mol  (addition)

Start: S=C=NCS
* C=S.N#CS, Ea = 39.4 ± 0.4 kcal/mol, reaction energy 29.5 ± 0.3 kcal/mol
* C=S.N=C=S, Ea = 52.6 ± 0.5 kcal/mol, reaction energy 21.1 ± 0.3 kcal/mol
* C=NC(=S)S, Ea = 54.8 ± 0.4 kcal/mol, reaction energy 12.4 ± 0.4 kcal/mol  ([1,3] shift of a group)
* SC1=NCS1, Ea = 71.3 ± 0.4 kcal/mol, reaction energy 14.1 ± 0.4 kcal/mol
* S=C/N=C/S, Ea = 71.3 ± 0.3 kcal/mol, reaction energy 15.0 ± 0.4 kcal/mol  ([1,3] hydrogen shift)

Start: CC1=CC1(C)C(=O)C(=O)Cl
* C=C=C/C(C)=C(\O)C(=O)Cl, Ea = 33.2 ± 0.7 kcal/mol, reaction energy -10.7 ± 0.7 kcal/mol
* C=C1[C@@H]2[C@@]1(C)[C@]2(O)C(=O)Cl, Ea = 48.2 ± 0.7 kcal/mol, reaction energy 8.2 ± 0.7 kcal/mol
* CC1=CC1(C)OC(Cl)=C=O, Ea = 52.2 ± 0.7 kcal/mol, reaction energy 36.3 ± 0.7 kcal/mol  ([3,3] sigmatropic shift)
* C=C(/C=C\C)C(=O)C(=O)Cl, Ea = 76.6 ± 0.7 kcal/mol, reaction energy -24.6 ± 0.7 kcal/mol